Easiest reactions found, calculated (electronic energies, gas phase; relative to separate molecules; products apart, ions in contact)

reaction, reaction energy, barrier (kcal/mol)
C#CC(O)(C[SiH3])N1CC1=S -> OC(=C=CSC1=NC1)C[SiH3] | -4 ± 1 | 28 ± 1
C#CC(O)(C[SiH3])N1CC1=S -> OC(=C=CCN=C=S)C[SiH3] | -39 ± 1 | 39 ± 1
C#CC(O)(C[SiH3])N1CC1=S -> C#C/C(O)=C\[SiH3].SC1=NC1 | 22 ± 1 | 42 ± 1
C#CC(O)(C[SiH3])N1CC1=S -> C=C=C(O)C[SiH3].S=C1C=N1 | 25 ± 1 | 46 ± 1
C#CC(O)(C[SiH3])N1CC1=S -> C=C1[SiH2]CC1(O)N1CC1=S | -21 ± 1 | 49 ± 1
C[CH+]CS(C)(=O)=O -> CC1CS(C)(=O)=[O+]1 | -19 ± 1 | 3 ± 1
C[CH+]CS(C)(=O)=O -> CS1(=O)=[O+]CCC1 | -33 ± 1 | 10 ± 1
C=C1CCO1.CPN1CC1N -> CP(N1C[C@H]1N)[C@@]1(C)CCO1 | -28 ± 1 | 40 ± 1
C=C1CCO1.CPN1CC1N -> C=C(CCOPC)N1CC1N | -31 ± 1 | 50 ± 1
C=C1[C@@H](F)CO[C@H]1O -> C=C(C=O)C(F)CO | 0 ± 1 | 45 ± 1
C=C1[C@@H](F)CO[C@H]1O -> C=C(C=O)CC=O.F | 2 ± 1 | 62 ± 1
C=C1[C@@H](F)CO[C@H]1O -> C=C1C=COC1O.F | 4 ± 1 | 63 ± 1
C=C1[C@@H](F)CO[C@H]1O -> OCC1=COCC1F | 1 ± 1 | 64 ± 1
C=C1[C@@H](F)CO[C@H]1O -> C/C(=C/O)C(F)C=O | 1 ± 1 | 73 ± 1
C=C1[C@@H](F)CO[C@H]1O -> C/C(=C\O)C(F)C=O | 1 ± 1 | 75 ± 1
C=C1[C@@H](F)CO[C@H]1O -> C=CC(F)COC=O | -7 ± 1 | 82 ± 1
C=C1[C@@H](F)CO[C@H]1O -> C=C1C(=O)OCC1F.[H][H] | 9 ± 1 | 82 ± 1
CP(C)/C=C/[N+](=O)[O-].[CH2-][S+](C)C -> C=[S+]C.CON([O-])/C=C/P(C)C | 2 ± 2 | 37 ± 2
C=C(C)OCCN(O)CC -> C=CN(O)CC.CC(C)=O | 3 ± 1 | 52 ± 1
C=C(C)OCCN(O)CC -> C=C(C)OC/C=N/CC.O | -23 ± 1 | 63 ± 1
C=C(C)OCCN(O)CC -> C#CC.CCN(O)CCO | 32 ± 1 | 82 ± 1
C=C(C)OCCN(O)CC -> C=C(C)OCCN=O.CC | 22 ± 1 | 108 ± 1